Lowest calculated barriers found (gas phase, no zero-point energy; reactants and products apart; closed-shell steps only; from a machine-learned potential)

reaction, reaction energy, barrier (kcal/mol)
OC/C(Br)=C\Br -> Br.OC=C=CBr | 29.4 ± 0.5 | 72.2 ± 0.4
OC/C(Br)=C\Br -> C=C(Br)C(O)Br | -5.0 ± 0.4 | 74.4 ± 0.5
OC/C(Br)=C\Br -> BrCC1(Br)CO1 | 7.9 ± 0.4 | 75.2 ± 0.4
CC[C@@H](N)[C@]1(C)N[C@@H]1C -> CCC(N)C(=N)C(C)C | -16.6 ± 0.6 | 73.1 ± 2.1
CC[C@@H](N)[C@]1(C)N[C@@H]1C -> C/C=C/[C@]1(C)N[C@@H]1C.N | 12.4 ± 0.6 | 74.7 ± 0.6
C[C@@H](Cl)[C@@](C)(N)CCCl -> C=CC(C)(N)CCCl.Cl | 21.9 ± 0.6 | 54.3 ± 0.6
C[C@@H](Cl)[C@@](C)(N)CCCl -> C[C@H](CCCl)[C@](C)(N)Cl | -2.3 ± 0.6 | 58.9 ± 0.7
C[C@@H](Cl)[C@@](C)(N)CCCl -> C=C[C@](C)(N)[C@@H](C)Cl.Cl | 18.7 ± 0.6 | 60.1 ± 0.6
C[C@@H](Cl)[C@@](C)(N)CCCl -> C[C-](Cl)C(C)([NH3+])CCCl | 61.7 ± 0.6 | 67.9 ± 0.6
C[C@@H](Cl)[C@@](C)(N)CCCl -> C/C(=C/CCl)C(C)Cl.N | 17.6 ± 0.6 | 74.3 ± 0.6
C[C@@H](Cl)[C@@](C)(N)CCCl -> CC(=N)CCCl.CCCl | 16.8 ± 0.6 | 100.5 ± 0.6
C[C@@H](Cl)[C@@](C)(N)CCCl -> CC(=N)C(C)Cl.CCCl | 16.6 ± 0.6 | 102.8 ± 0.6
C#C[C@@H]1C[C@@]1(C)C#CCl -> C=C=CCC(=C)C#CCl | -6.1 ± 0.6 | 39.4 ± 0.6
C#C[C@@H]1C[C@@]1(C)C#CCl -> C#CC(=C)C(C)=C=CCl | -14.9 ± 0.6 | 88.8 ± 0.6
CC=C=C(N)N=S -> CC=C=C([NH-])N=[SH+] | 28.4 ± 2.1 | 28.8 ± 2.1
CC=C=C(N)N=S -> CC#C/C(N)=[NH+]/[S-] | -22.9 ± 2.1 | 43.4 ± 2.1
CC=C=C(N)N=S -> C=CC1=C(N)N1S | 22.7 ± 2.1 | 43.6 ± 2.1
NOC1=C=C(CF)CCS1 -> [NH-]OC1=[S+]CCC(CF)=C1 | -12.2 ± 2.1 | 20.8 ± 0.7
NOC1=C=C(CF)CCS1 -> C=C.NOC(=S)C#CCF | 19.5 ± 0.7 | 43.2 ± 0.7
NOC1=C=C(CF)CCS1 -> NOC#C/C(=C\F)CCS | 12.9 ± 0.7 | 53.4 ± 0.7
CC1=CC(F)=NC1(C)C -> CC1=NC(F)=CC1(C)C | 7.6 ± 0.6 | 43.3 ± 0.6
CC1=CC(F)=NC1(C)C -> Cc1cc(F)n(C)c1C | 4.6 ± 0.6 | 61.7 ± 0.6
CC1=CC(F)=NC1(C)C -> C=C(C)/C(C)=C\C(=N)F | 19.1 ± 0.6 | 75.7 ± 0.6
CC1=CC(F)=NC1(C)C -> C[C@@H]1C=C(F)N2C[C@@]12C | 31.2 ± 0.6 | 79.9 ± 2.1
COC/C(C)=N/C(C)O -> C=C(C)NC(C)O.C=O | 8.2 ± 0.6 | 54.4 ± 0.6
COC/C(C)=N/C(C)O -> C=C(COC)/N=C\C.O | 18.0 ± 0.6 | 59.9 ± 0.6
COC/C(C)=N/C(C)O -> C=C/N=C(\C)COC.O | 15.7 ± 0.6 | 72.4 ± 0.6
COC/C(C)=N/C(C)O -> C.C=C(COC)/N=C\O | 12.1 ± 0.6 | 79.8 ± 0.6
COC/C(C)=N/C(C)O -> C.COC/C(C)=N/C=O | 7.0 ± 0.6 | 90.6 ± 0.6
C=C1[SiH2]CC(S)=C1C -> CC1=C(C)C(=S)C[SiH2]1 | -5.3 ± 0.6 | 62.8 ± 0.6
C=C1[SiH2]CC(S)=C1C -> C=C([SiH2]C)C(C)=C=S | 18.3 ± 0.6 | 73.1 ± 0.6
C=C1[SiH2]CC(S)=C1C -> CC1=C(C)C(S)=C[SiH2]1 | 1.6 ± 0.6 | 79.5 ± 0.6
C=C1[SiH2]CC(S)=C1C -> CC1=C2CC1(S)C[SiH2]2 | 63.1 ± 0.6 | 80.2 ± 0.6
CCC(=C=CN=O)CNS -> CC/C(=C\C=N\[O-])C[NH+]=S | -6.2 ± 2.1 | 28.2 ± 2.1
CCC(=C=CN=O)CNS -> C=NS.CCC#CCN=O | 24.8 ± 0.7 | 51.1 ± 0.7
CCC(=C=CN=O)CNS -> CCC(=C=C=NO)CNS | -0.4 ± 0.7 | 60.9 ± 0.8
C/N=C1/NC1F.CC(C=O)CO -> CN[C@@]1(O/C=C(/C)CO)N[C@H]1F | -13.8 ± 0.8 | 32.4 ± 0.9
C/N=C1/NC1F.CC(C=O)CO -> C/N=C1\C(F)N1C=O.CCCO | -3.2 ± 0.8 | 70.0 ± 0.8
CN1N=C(C(=O)F)S1.O=C1NSSN1 -> CN1N=C(C(O)(F)N2SSNC2=O)S1 | -5.2 ± 1.0 | 46.1 ± 1.0